Loss of acetaldehyde: 6 computed examples (gas phase, no zero-point energy; products apart; closed-shell steps only; machine-learned potential)

barrier, reaction energy in kcal/mol
- CCON=C=CCP → CC=O.N#CCCP: 19.8 ± 0.7, -53.8 ± 0.6
- C=C(OC)C(C)OCC → C/C=C(\C)OC.CC=O: 54.5 ± 0.4, 6.2 ± 0.4
- BN(S)C(=S)SC(C)OCBr → BN(S)C(=S)SCBr.CC=O: 62.3 ± 0.8, 11.8 ± 0.8
- CC(ON)OC(=N)F → CC=O.NNC(=O)F: 72.7 ± 2.1, -20.3 ± 0.6
- C[C@@H](O)[C@@H](N)[C@@H](C)C(=S)CP → CC(CN)C(=S)CP.CC=O: 95.9 ± 0.8, 16.0 ± 0.8
- CN[C@@]1([C@H](C)O)OC[C@H]1NN → CC=O.CN[C@H]1OC[C@H]1NN: 101.2 ± 0.8, 16.4 ± 0.8